Easiest reactions found, calculated (electronic energies, gas phase; relative to separate molecules; from a machine-learned potential)

**C#CC.C=CC(=C)OC**
→ COC1=CCC(C)=CC1: barrier 28.7 ± 0.4 kcal/mol; ΔE -58.6 ± 0.4 kcal/mol
→ COC1=CCC=C(C)C1: barrier 29.7 ± 0.4 kcal/mol; ΔE -58.7 ± 0.4 kcal/mol
→ C=C=CCCC(=C)OC: barrier 31.8 ± 0.4 kcal/mol; ΔE -21.6 ± 0.4 kcal/mol
→ C=C=CC(C)(C=C)OC: barrier 45.4 ± 0.4 kcal/mol; ΔE -16.2 ± 0.4 kcal/mol

**C#CS(C)=O.C=CC(=C)OC**
→ C=CC1(OC)CC=[C-][S+](C)O1: barrier 20.4 ± 0.8 kcal/mol; ΔE -12.6 ± 0.8 kcal/mol
→ C=CC1(OC)C=[C-][S+](C)OC1: barrier 40.5 ± 0.8 kcal/mol; ΔE -4.8 ± 0.8 kcal/mol